[1,3] hydrogen shift, calculated (gas phase, no zero-point energy; closed-shell steps only; from a machine-learned potential, ±0.6 kcal/mol)

(reaction energy; kcal/mol)
CC1=NC(=S)C(=C=S)S1>>C=c1[nH]c(=S)c(=C=S)s1  4.3
O=C1O[C@@H]2OC[C@H]1C2=O>>O=C1C2=C(O)OC1OC2  61.2
O=C1C=C(P)CC1>>O=C1CCC(=P)C1  5.3
O=[N+]([O-])/C=C/OP(=O)(O)O>>O=P(O)(O)OC=C=[N+]([O-])O  33.4
C=C1S[C@@H](N)O[C@@H]1C=O>>C=C1SC(N)O/C1=C/O  4.8
C=C(CO)CBr>>C/C(=C/Br)CO  0.3